Isomers, calculated energies in kJ/mol (electronic energies, gas phase; best shapes found)

C/N=C(\F)C=O  0
C/N=C(/F)C=O  18 ± 2
C=NC(F)C=O  34 ± 2
CN1OC=C1F  283 ± 2
CN1O[C]C1F  419 ± 2

OCCC1OCCP1  0
OCC/C=P/CCO  50 ± 2
C=CPC(O)CCO  55 ± 2
OC/C=C/PCCO  57 ± 2
OCC/C=P\CCO  57 ± 2

C=C(CF)/C(Cl)=N/C#N  0
N#CN1CC(CF)=C1Cl  98 ± 3
N#C/N=C1/CC1(Cl)CF  122 ± 3
C=C1[C@@H](F)[C@@]1(Cl)N=C=N  163 ± 3

CCC(=O)CC(C)NC  0
CC/C(O)=C\C(C)NC  52 ± 3
CC[C@@]1(O)C[C@@H](C)N1C  54 ± 3

C=C(C)NC(C)=S  0
CC(=S)N=C(C)C  0
C=C(C)/N=C(\C)S  35 ± 2
C=C(C)NC(=C)S  70 ± 2
C=C([S-])[NH+]=C(C)C  106 ± 2

S=C1CCC2CCN=C12  0
CCC(=S)C1=NCC=C1  14 ± 3
CCC(=S)C1=NC=CC1  15 ± 3
CCC(=S)C1=CCC=N1  23 ± 3
C/C=C(\S)C1=CCC=N1  28 ± 3

C1=C\CS/C=C\NC/1  0
C1=CS[C@@H]2C[C@@H]2CN1  12 ± 2
S=CCNCC1C=C1  208 ± 2

OCC1=C(O)C(Br)CN1  0
CC(Br)NC(=C=O)CO  47 ± 3
O=C=C(CO)NCCBr  75 ± 3
[O-]/C=C(CO)/[NH+]=C/CBr  97 ± 3

C1=NSCCC1  0
C=CC/C=N/S  91 ± 9
C=CCSN=C  102 ± 9
C=CCCN=S  162 ± 9

N#CC(N)(C=S)NCN  0
NCNC(=C=NN)C=S  147 ± 3
NC/N=C1\C(=N/N)C1S  231 ± 3